Computed reactant, transition state and product (electronic energies, gas phase; machine-learned potential, ±0.7 kcal/mol)

C[C@H]1[C@@H](N)[C@H](C)C(=S)N1C → CC1=CC(C)N(C)C1=S.N (loss of ammonia)

Reactant (Å):
C 1.5 0.8 -2.0
C 1.2 -0.3 -1.0
C -0.2 -0.9 -1.2
S -0.6 -1.9 -2.5
N -1.1 -0.4 -0.3
C -2.5 -0.5 -0.3
C -0.4 0.6 0.6
C -1.0 0.5 2.0
C 1.1 0.2 0.5
N 1.4 -0.9 1.4
H 0.8 1.6 -1.9
H 2.5 1.1 -1.8
H 1.4 0.4 -3.0
H 1.9 -1.1 -1.1
H -2.8 -1.0 0.6
H -3.0 0.4 -0.5
H -2.7 -1.2 -1.2
H -0.5 1.6 0.2
H -2.0 0.8 2.0
H -0.9 -0.5 2.4
H -0.4 1.2 2.7
H 1.7 1.1 0.6
H 1.5 -0.6 2.3
H 2.3 -1.3 1.1

Transition state (Å), 60.8 kcal/mol above it:
C 1.9 0.3 -2.1
C 0.9 -0.1 -1.1
C -0.4 -0.6 -1.3
S -0.9 -1.3 -2.8
N -1.2 -0.4 -0.2
C -2.6 -0.5 -0.3
C -0.6 0.6 0.7
C -0.9 0.5 2.1
C 0.9 0.5 0.3
N 1.6 -0.7 1.1
H 1.7 1.3 -2.5
H 2.9 0.3 -1.8
H 1.8 -0.4 -3.0
H 1.5 -1.2 -0.0
H -3.0 -0.8 0.7
H -3.0 0.4 -0.6
H -2.9 -1.3 -1.0
H -0.9 1.6 0.3
H -2.0 0.7 2.3
H -0.8 -0.6 2.5
H -0.4 1.2 2.7
H 1.5 1.4 0.5
H 1.1 -1.0 1.9
H 2.6 -0.4 1.3

Product (Å), at 5.6 kcal/mol:
C 1.8 0.2 -2.2
C 0.7 0.3 -1.3
C -0.7 -0.0 -1.7
S -1.2 -0.6 -3.2
N -1.5 0.2 -0.7
C -3.0 0.1 -0.7
C -0.8 0.7 0.5
C -1.0 -0.1 1.7
C 0.6 0.8 -0.0
N 2.5 -0.8 2.4
H 1.7 0.7 -3.1
H 2.7 0.5 -1.7
H 2.0 -0.9 -2.5
H 2.1 -1.3 1.6
H -3.3 -0.3 0.2
H -3.4 1.1 -0.9
H -3.2 -0.6 -1.5
H -1.2 1.8 0.7
H -2.0 -0.1 2.1
H -0.7 -1.1 1.5
H -0.3 0.3 2.5
H 1.4 1.1 0.6
H 2.2 -1.5 3.2
H 3.5 -0.8 2.4

Bond lengths, start to saddle to product (Å; atoms in order): C2-H14 1.09, 1.59, 3.61; C9-N10 1.46, 1.54, 3.48; N10-H14 2.50, 1.21, 1.01